Calculated reactions (gas phase, no zero-point energy; relative to separate molecules; ±0.5 kcal/mol)

# C1=CC(C2CCC2)CC1.Cl
* Cl[C@H]1CC[C@H](C2CCC2)C1, activation energy 34.1 kcal/mol
* Cl[C@H]1CCC[C@@H]1C1CCC1, activation energy 35.1 kcal/mol


# F.FC1C=CCC1
* F[C@H]1CC[C@H](F)C1, activation energy 42.9 kcal/mol
* F[C@H]1CC[C@@H](F)C1, activation energy 45.5 kcal/mol
* F[C@H]1CCC[C@@H]1F, activation energy 47.9 kcal/mol
* F[C@H]1CCC[C@H]1F, activation energy 49.5 kcal/mol